Computed reactions, easiest found (gas phase, no zero-point energy; reactants and products apart; ±3 kJ/mol)

{
 "reactant": "C=C(F)[C@@H](C)[C@H]1C(=C)N1OC",
 "reactions_kj_mol": [
  {
   "product": "C=C(F)[C@@H](C)[C@@H]1N=C1C.C=O",
   "barrier": 128,
   "reaction_energy": -125,
   "type": "loss of formaldehyde"
  },
  {
   "product": "C=C1N=C1C(C)C(=C)F.CO",
   "barrier": 251,
   "reaction_energy": -49,
   "type": "loss of methanol"
  }
 ]
}

---

{
 "reactant": "C/C=C1/[C@@H](C)N[C@@]1(N)CN",
 "reactions_kj_mol": [
  {
   "product": "C/C=C(\\C(=N)CN)C(C)N",
   "barrier": 219,
   "reaction_energy": -34
  },
  {
   "product": "C/C=C1\\C(CN)=NC1C.N",
   "barrier": 254,
   "reaction_energy": 51,
   "type": "loss of ammonia"
  },
  {
   "product": "C[C@H]1NC[C@]2(N)N[C@H](C)[C@@H]12",
   "barrier": 397,
   "reaction_energy": 85
  }
 ]
}

---

{
 "reactant": "N#CSN=N.PNCC=S",
 "reactions_kj_mol": [
  {
   "product": "N#CSNNS/C=C/NP",
   "barrier": 77,
   "reaction_energy": -81,
   "type": "addition"
  },
  {
   "product": "N=NSC(=N)N(P)CC=S",
   "barrier": 210,
   "reaction_energy": -80,
   "type": "addition"
  }
 ]
}

---

{
 "reactant": "CS(=O)(=O)CCOS(C)(=O)=O",
 "reactions_kj_mol": [
  {
   "product": "C=CS(C)(=O)=O.CS(=O)(=O)O",
   "barrier": 175,
   "reaction_energy": 77
  },
  {
   "product": "CS(=O)(=O)OCC=S(C)(=O)O",
   "barrier": 267,
   "reaction_energy": 189,
   "type": "[1,3] hydrogen shift"
  },
  {
   "product": "C=S(=O)(O)CCOS(C)(=O)=O",
   "barrier": 275,
   "reaction_energy": 200,
   "type": "[1,3] hydrogen shift"
  }
 ]
}

---

{
 "reactant": "C[C@@H]1S[C@@]1(N)F.S=C=C=CS",
 "reactions_kj_mol": [
  {
   "product": "C[C@@H]1S[C@]1(F)N[C@H](S)C=C=S",
   "barrier": 147,
   "reaction_energy": -92,
   "type": "addition"
  }
 ]
}

---

{
 "reactant": "C/C(=N\\CCl)OC1=CC1",
 "reactions_kj_mol": [
  {
   "product": "C=NC(=C)OC1=CC1.Cl",
   "barrier": 183,
   "reaction_energy": 103,
   "type": "loss of hydrogen chloride"
  },
  {
   "product": "C/C(CC=C=O)=N\\CCl",
   "barrier": 257,
   "reaction_energy": -185
  }
 ]
}

---

{
 "reactant": "C=C(Br)C#CS.Cl[C-]1C2O[S+]12",
 "reactions_kj_mol": [
  {
   "product": "C=C(Br)C(=C=S)[C@@H]1OS[C@H]1Cl",
   "barrier": 71,
   "reaction_energy": -176
  },
  {
   "product": "C=C(Br)C(=C=S)C1(Cl)COS1",
   "barrier": 75,
   "reaction_energy": -159
  },
  {
   "product": "SC1=C=C(Br)C[C@@]2(Cl)SO[C@@H]12",
   "barrier": 121,
   "reaction_energy": -122
  }
 ]
}

---

{
 "reactant": "CN(C)C/N=C(\\N)CC[SiH3]",
 "reactions_kj_mol": [
  {
   "product": "C=NC(=N)CC[SiH3].CNC",
   "barrier": 117,
   "reaction_energy": 124,
   "type": "loss of dimethylamine"
  },
  {
   "product": "CN(C)CNC(=N)CC[SiH3]",
   "barrier": 196,
   "reaction_energy": 13
  },
  {
   "product": "C=C(N)NCN(C)C.C=[SiH2]",
   "barrier": 293,
   "reaction_energy": 230
  }
 ]
}